Computed reactions, easiest found (gas phase, no zero-point energy; reactants and products apart; ±2 kJ/mol)

reaction, reaction energy, barrier (kJ/mol)
C#CC(C)(N)N.CC#Cn1os[nH]c(=O)o1 >> CC1=[C-][N+]2(OSNC(=O)O2)C(C(C)(N)N)=C1  -67  109
OCC/N=C/C(O)O >> O.O=C/C=N/CCO  47  197
OCC/N=C/C(O)O >> C=NCC(O)O.C=O  93  225
OCC/N=C/C(O)O >> OC(O)C1NCCO1  -32  252
OCC/N=C/C(O)O >> C=C/N=C/C(O)O.O  44  290
OCC/N=C/C(O)O >> O.OC=C=NCCO  146  326
OCC/N=C/C(O)O >> OCCNC=C(O)O  20  329
COC(=O)N1C[N+]23C=C2[C-]13 >> COC(=O)N1[C]C2=CN2C1  -100  5
C=NO/C(C)=N/C(=C)C >> C#N.C=C(C)NC(C)=O  -185  121
C=NO/C(C)=N/C(=C)C >> C=C=NC(=C)C.CN=O  182  333